Computed reactions, easiest found (electronic energies, gas phase; products apart, ions in contact; closed-shell steps only; from a machine-learned potential)

{
  "reactant": "CC(=O)OC(=S)CO",
  "reactions_ev": [
    {
      "product": "CC(=O)SC(=O)CO",
      "barrier": 0.7,
      "reaction_energy": -0.18,
      "error": 0.02,
      "type": "[1,3] shift of a group"
    },
    {
      "product": "C=C=O.O=C(S)CO",
      "barrier": 1.53,
      "reaction_energy": 1.01,
      "error": 0.02,
      "type": "loss of ketene"
    },
    {
      "product": "CC(=O)O/C(S)=C/O",
      "barrier": 1.66,
      "reaction_energy": 0.07,
      "error": 0.02
    },
    {
      "product": "CC(=O)OCC(O)=S",
      "barrier": 1.67,
      "reaction_energy": -0.53,
      "error": 0.02
    },
    {
      "product": "CC1(O)OCC(=S)O1",
      "barrier": 1.71,
      "reaction_energy": -0.23,
      "error": 0.03
    },
    {
      "product": "CC(=O)O.OC=C=S",
      "barrier": 1.92,
      "reaction_energy": 1.09,
      "error": 0.02,
      "type": "loss of acetic acid"
    },
    {
      "product": "CC(=O)O/C(S)=C\\O",
      "barrier": 2.52,
      "reaction_energy": 0.06,
      "error": 0.02,
      "type": "[1,3] hydrogen shift"
    }
  ]
}
{
  "reactant": "C=C(O)[C@]1(O)C[C@H]1C",
  "reactions_ev": [
    {
      "product": "C[C@@H]1CC(=O)[C@@]1(C)O",
      "barrier": 2.21,
      "reaction_energy": -0.69,
      "error": 0.02
    },
    {
      "product": "CC1CCC(O)=C1O",
      "barrier": 2.27,
      "reaction_energy": -1.03,
      "error": 0.09,
      "type": "[1,3] shift of a group"
    },
    {
      "product": "C=C(O)C(=O)C(C)C",
      "barrier": 2.81,
      "reaction_energy": -1.09,
      "error": 0.01
    }
  ]
}
{
  "reactant": "C/C(N)=C/C(C)(CF)C(C)C",
  "reactions_ev": [
    {
      "product": "C/C(=C/C(C)N)CF.C=CC",
      "barrier": 2.79,
      "reaction_energy": 1.24,
      "error": 0.03,
      "type": "loss of propene"
    },
    {
      "product": "C.CC(=N)/C=C(\\CF)C(C)C",
      "barrier": 2.92,
      "reaction_energy": 0.65,
      "error": 0.03,
      "type": "loss of methane"
    },
    {
      "product": "C=C([NH3+])[CH-]C(C)(CF)C(C)C",
      "barrier": 3.37,
      "reaction_energy": 2.68,
      "error": 0.03,
      "type": "[1,3] hydrogen shift"
    },
    {
      "product": "C=C(/C=C(/C)N)C(C)C.CF",
      "barrier": 3.66,
      "reaction_energy": 0.84,
      "error": 0.03,
      "type": "loss of fluoromethane"
    },
    {
      "product": "C.CC(C)C(C)(C=C=N)CF",
      "barrier": 4.56,
      "reaction_energy": 1.12,
      "error": 0.09,
      "type": "loss of methane"
    }
  ]
}
{
  "reactant": "C/C=C(/CC)CBr",
  "reactions_ev": [
    {
      "product": "Br.C=CC(=C)CC",
      "barrier": 1.76,
      "reaction_energy": 0.82,
      "error": 0.02,
      "type": "loss of hydrogen bromide"
    },
    {
      "product": "C=C(CC)C(C)Br",
      "barrier": 1.95,
      "reaction_energy": -0.04,
      "error": 0.09,
      "type": "[1,3] shift of a group"
    },
    {
      "product": "CCC1(CBr)CC1",
      "barrier": 3.48,
      "reaction_energy": 0.26,
      "error": 0.09
    },
    {
      "product": "C[C@H]1C(CBr)[C@@H]1C",
      "barrier": 3.53,
      "reaction_energy": 0.27,
      "error": 0.09
    },
    {
      "product": "Br.CC=C1CCC1",
      "barrier": 3.54,
      "reaction_energy": 1.16,
      "error": 0.02,
      "type": "loss of hydrogen bromide"
    }
  ]
}
{
  "reactant": "CC1=CC2(N)NN12",
  "reactions_ev": [
    {
      "product": "Cc1cc(N)[nH]n1",
      "barrier": 0.4,
      "reaction_energy": -3.2,
      "error": 0.02,
      "type": "ring opening"
    }
  ]
}
{
  "reactant": "N=C1C[C@H]2C(=C=O)[C@@H]12",
  "reactions_ev": [
    {
      "product": "C=CC(=C=O)C=C=N",
      "barrier": 1.24,
      "reaction_energy": -0.64,
      "error": 0.03
    },
    {
      "product": "C=C1NC(=O)C2=CC12",
      "barrier": 2.35,
      "reaction_energy": -0.07,
      "error": 0.03,
      "type": "[3,3] sigmatropic shift"
    },
    {
      "product": "N=C1CCC1=C=C=O",
      "barrier": 2.55,
      "reaction_energy": -0.29,
      "error": 0.09
    },
    {
      "product": "N=C1C=CC1C=C=O",
      "barrier": 3.0,
      "reaction_energy": -0.66,
      "error": 0.03
    },
    {
      "product": "N#CCC1CC1=C=O",
      "barrier": 3.47,
      "reaction_energy": -0.99,
      "error": 0.03
    },
    {
      "product": "C[C@H]1C(=C=O)[C@H]1C#N",
      "barrier": 3.5,
      "reaction_energy": -1.01,
      "error": 0.03
    }
  ]
}
{
  "reactant": "COC/[NH+]=C(\\C)c1ccc(C)cc1",
  "reactions_ev": [
    {
      "product": "C=O.C=[NH+]C(C)c1ccc(C)cc1",
      "barrier": 2.02,
      "reaction_energy": 0.77,
      "error": 0.04,
      "type": "loss of formaldehyde"
    }
  ]
}
{
  "reactant": "CN1OCC=CC1F",
  "reactions_ev": [
    {
      "product": "CN1C=CC=CO1.F",
      "barrier": 1.8,
      "reaction_energy": 0.66,
      "error": 0.02,
      "type": "loss of hydrogen fluoride"
    },
    {
      "product": "C[NH+]1OC=C[CH-]C1F",
      "barrier": 2.69,
      "reaction_energy": 2.27,
      "error": 0.03,
      "type": "hydrogen shift"
    },
    {
      "product": "C=NC(F)/C=C\\CO",
      "barrier": 2.81,
      "reaction_energy": -0.87,
      "error": 0.03
    },
    {
      "product": "C/N=C(F)/C=C\\CO",
      "barrier": 3.04,
      "reaction_energy": -1.3,
      "error": 0.03
    },
    {
      "product": "CN1[C@H](F)[C@H]1/C=C\\O",
      "barrier": 3.55,
      "reaction_energy": -0.31,
      "error": 0.09
    }
  ]
}